Calculated reaction energies (electronic energies, gas phase; products apart)

product, reaction energy (kcal/mol)

Start: C/C(F)=C1\SCC1(C)Cl
CC1=C(C(C)(F)Cl)SC1	0.9 ± 0.6
C=C(F)C1=C(C)CS1.Cl	18.9 ± 0.6
C=C1CS/C1=C(\C)F.Cl	18.6 ± 0.6
CC1=CS/C1=C(\C)F.Cl	19.5 ± 0.6
C/C(F)=C1/[C-](C)C[S+]1Cl	55.4 ± 2.1
C=C(C)Cl.CC(F)=C=S	37.8 ± 0.6

Start: COCC(F)(S)C(N)N
COCC(=S)C(N)N.F	13.5 ± 0.6
CO/C=C(/S)C(N)N.F	12.6 ± 0.6
COCC(F)(S)C=N.N	18.0 ± 0.6
COCC(S)=C(N)N.F	2.7 ± 0.6
COCC(F)=S.NCN	23.6 ± 0.6
COC(F)(CS)C(N)N	-8.9 ± 0.6
COCC(F)=C(N)N.S	18.6 ± 0.6
COC.NC(N)C(F)=S	22.5 ± 0.6